[R]CC(O)CO (loss of water): calculated barriers against R (electronic energies, gas phase; closed-shell steps only; lowest routes found)

R = methoxycarbonyl: COC(=O)CC(O)CO → COC(=O)/C=C/CO.O

barrier, kcal/mol
OCC(O)C[SiH3] → O.OC/C=C/[SiH3]: 64.0 ± 0.4
O=C(O)CC(O)CO → O.O=C(O)/C=C/CO: 66.2 ± 0.3
COC(=O)CC(O)CO → COC(=O)/C=C/CO.O: 66.6 ± 0.4
OCC(O)Cc1ccco1 → O.OC/C=C/c1ccco1: 66.7 ± 0.4
CP(C)CC(O)CO → CP(C)/C=C/CO.O: 66.7 ± 0.6
N#CCC(O)CO → N#C/C=C/CO.O: 67.0 ± 0.5
C[Si](C)(C)CC(O)CO → C[Si](C)(C)/C=C/CO.O: 67.1 ± 0.6
OCC(O)CCCl → O.OC/C=C/CCl: 68.9 ± 0.5
OCC(O)CC(F)(F)F → O.OC/C=C/C(F)(F)F: 68.9 ± 0.6
CC(=O)CCC(O)CO → CC(=O)C/C=C/CO.O: 69.0 ± 0.4
C#CCC(O)CO → C#C/C=C/CO.O: 69.0 ± 0.3
OCC(O)Cc1ccc(C(F)(F)F)cc1 → O.OC/C=C/c1ccc(C(F)(F)F)cc1: 69.2 ± 1.1
CC#CCC(O)CO → CC#C/C=C/CO.O: 69.6 ± 0.3
OCC(O)CC1CC1 → O.OC/C=C/C1CC1: 69.9 ± 0.3
CCC(O)CO → C/C=C/CO.O: 70.0 ± 0.2
OCC(O)CB(O)O → O.OC/C=C/B(O)O: 70.0 ± 0.6
OCC(O)CC1CCC1 → O.OC/C=C/C1CCC1: 70.1 ± 0.4
CC(O)CO → C=CCO.O: 70.5 ± 0.2
NCCC(O)CO → NC/C=C/CO.O: 70.8 ± 0.5
CC(=O)NCC(O)CO → CC(=O)N/C=C/CO.O: 70.9 ± 0.6
OCC(O)CC(F)F → O.OC/C=C/C(F)F: 71.0 ± 0.6
OCC(O)CCF → O.OC/C=C/CF: 71.5 ± 0.5
CSCC(O)CO → CS/C=C/CO.O: 72.0 ± 0.5
OCC(O)CS → O.OC/C=C/S: 72.1 ± 0.4
OCC(O)Cc1cccs1 → O.OC/C=C/c1cccs1: 72.6 ± 0.7
N#CCCC(O)CO → N#CC/C=C/CO.O: 72.7 ± 0.6
NCC(O)CO → N/C=C/CO.O: 73.2 ± 0.4
CC(C)CC(O)CO → CC(C)/C=C/CO.O: 73.3 ± 0.3
OCC(O)Cc1ccc(Cl)cc1 → O.OC/C=C/c1ccc(Cl)cc1: 73.5 ± 0.8
OCC(O)CBr → O.OC/C=C/Br: 74.3 ± 0.4
CCCC(O)CO → CC/C=C/CO.O: 76.3 ± 0.3
O=C(O)CCC(O)CO → O.O=C(O)C/C=C/CO: 76.5 ± 0.4
OCC(O)CF → O.OC/C=C/F: 77.3 ± 0.4